Calculated reaction energies (gas phase, no zero-point energy; products apart; machine-learned potential, ±0.017 eV)

C=C=C(C)C1(OC)CCO1

| product | reaction energy (eV) | kind |
|---|---|---|
| C=C=C(C)C(=C)OC.C=O | 0.60 | retro-[2+2] cycloaddition |
| C=C.C=C=C(C)C(=O)OC | -0.44 | retro-[2+2] cycloaddition |